Isomers, calculated energies in kcal/mol (gas phase, no zero-point energy; best shapes found; from a machine-learned potential, ±0.5 kcal/mol)

isomer,energy
COC(=O)C(C)=O,0
C=C(O)C(=O)OC,3
COC1(O)CC1=O,53